Lowest calculated barriers found (gas phase, no zero-point energy; reactants and products apart; closed-shell steps only)

reactant: C/C=C(C)\N=C\S
product: C/C=C(/C)NC=S
barrier: 1.21 ± 0.02 eV
reaction energy: -0.50 ± 0.02 eV

reactant: C/C=C(C)\N=C\S
product: C=C/C(C)=N\CS
barrier: 1.76 ± 0.02 eV
reaction energy: 0.35 ± 0.02 eV

* * *

reactant: CC[C@@H](F)[C@H](C)CSC
product: C/C=C/C(C)CSC.F
barrier: 2.64 ± 0.03 eV
reaction energy: 0.65 ± 0.03 eV

reactant: CC[C@@H](F)[C@H](C)CSC
product: CC/C=C(/C)CSC.F
barrier: 2.73 ± 0.03 eV
reaction energy: 0.56 ± 0.03 eV

reactant: CC[C@@H](F)[C@H](C)CSC
product: C.C[C@@H]1CS[C@H](C)[C@H]1F
barrier: 4.06 ± 0.09 eV
reaction energy: 0.00 ± 0.03 eV

* * *

reactant: CCC(Br)Br.O=C1CN=C1F
product: O=C(CCC(Br)Br)C/N=C/F
barrier: 3.12 ± 0.03 eV
reaction energy: -1.37 ± 0.03 eV

reactant: CCC(Br)Br.O=C1CN=C1F
product: C/N=C(/F)C(=O)C(C)C(Br)Br
barrier: 3.13 ± 0.03 eV
reaction energy: -1.19 ± 0.03 eV

* * *

reactant: C=C1OC(=O)[SiH2]CC(C)O1
product: C=C1O[SiH2]CC(C)O1.[C-]#[O+]
barrier: 1.02 ± 0.03 eV
reaction energy: -0.89 ± 0.03 eV

reactant: C=C1OC(=O)[SiH2]CC(C)O1
product: C=CC[SiH2]C(=O)OC(C)=O
barrier: 1.44 ± 0.03 eV
reaction energy: -0.52 ± 0.03 eV

reactant: C=C1OC(=O)[SiH2]CC(C)O1
product: CC1C[SiH2]C(=O)CC(=O)O1
barrier: 1.57 ± 0.03 eV
reaction energy: -0.71 ± 0.03 eV

reactant: C=C1OC(=O)[SiH2]CC(C)O1
product: C/C=C\[SiH2]C(=O)OC(C)=O
barrier: 1.94 ± 0.03 eV
reaction energy: -0.42 ± 0.03 eV

reactant: C=C1OC(=O)[SiH2]CC(C)O1
product: C=C(O)OC(C)C[SiH]=C=O
barrier: 2.65 ± 0.03 eV
reaction energy: 1.29 ± 0.03 eV

* * *

reactant: CC1=C(O)[C@@H]2C[C@@H]2[C@@H]1F
product: C[C@@]12C(O)=CC[C@@H]1[C@@H]2F
barrier: 2.15 ± 0.09 eV
reaction energy: 0.23 ± 0.03 eV

reactant: CC1=C(O)[C@@H]2C[C@@H]2[C@@H]1F
product: CC1=C(F)CCC=C1O
barrier: 2.76 ± 0.03 eV
reaction energy: -0.49 ± 0.03 eV

reactant: CC1=C(O)[C@@H]2C[C@@H]2[C@@H]1F
product: CC1C(O)=CCC=C1F
barrier: 2.86 ± 0.03 eV
reaction energy: -0.48 ± 0.03 eV

reactant: CC1=C(O)[C@@H]2C[C@@H]2[C@@H]1F
product: C[C@H]1C(O)=CC=C[C@@H]1F
barrier: 3.14 ± 0.03 eV
reaction energy: -0.44 ± 0.03 eV

reactant: CC1=C(O)[C@@H]2C[C@@H]2[C@@H]1F
product: CC(=C=O)C(F)C1CC1
barrier: 3.49 ± 0.03 eV
reaction energy: 0.57 ± 0.03 eV

* * *

reactant: N/C(F)=C(/N)S.NCNCCO
product: NCN[C@@H](CO)[C@](N)(F)[C@@H](N)S
barrier: 3.62 ± 0.04 eV
reaction energy: -1.02 ± 0.04 eV

* * *

reactant: CC(N)N=C=N.CC([SiH3])CS
product: C[C@H](CS)[SiH2]/C(N)=N\[C@@H](C)N
barrier: 2.49 ± 0.03 eV
reaction energy: -1.17 ± 0.03 eV

* * *

reactant: OS[C@@H]1OCN[C@H]1O
product: NCOC(C=O)SO
barrier: 1.90 ± 0.02 eV
reaction energy: 0.38 ± 0.02 eV

reactant: OS[C@@H]1OCN[C@H]1O
product: C=N[C@@H](O)[C@@H](O)SO
barrier: 2.05 ± 0.02 eV
reaction energy: 0.08 ± 0.03 eV

reactant: OS[C@@H]1OCN[C@H]1O
product: O.OSC1C=NCO1
barrier: 2.36 ± 0.02 eV
reaction energy: 0.32 ± 0.02 eV

reactant: OS[C@@H]1OCN[C@H]1O
product: O.OC1NCOC1=S
barrier: 2.54 ± 0.02 eV
reaction energy: -0.50 ± 0.02 eV

reactant: OS[C@@H]1OCN[C@H]1O
product: O.OSC1=CNCO1
barrier: 2.69 ± 0.02 eV
reaction energy: 0.65 ± 0.02 eV

reactant: OS[C@@H]1OCN[C@H]1O
product: O=CNCOCSO
barrier: 2.96 ± 0.02 eV
reaction energy: -0.48 ± 0.02 eV